Loss of water, calculated (gas phase, no zero-point energy; products apart; closed-shell steps only; machine-learned potential)

(barrier, reaction energy; kJ/mol)
OCCCC(CO)C(F)(F)F>>C=C(CCCO)C(F)(F)F.O  289 ± 3  59 ± 3
C[C@@H](O)[C@@](N)(F)S>>C=CC(N)(F)S.O  323 ± 2  75 ± 2
C=CC(C)CO>>C=CC(=C)C.O  302 ± 1  30 ± 1
C/C([SiH3])=C/CO>>C=CC(C)=[SiH2].O  290 ± 2  105 ± 2
COC(=O)C(CO)CC(=O)O>>C=C(CC(=O)O)C(=O)OC.O  260 ± 2  52 ± 2
OCC(F)CC(F)(F)F>>F[C@@H]1C[C@H]1C(F)(F)F.O  381 ± 3  94 ± 3